Easiest reactions found, calculated (electronic energies, gas phase; reactants and products apart; closed-shell steps only; machine-learned potential)

From CC/C=C(/CC)C([SiH3])CBr
1. Br.C=C([SiH3])/C(=C\CC)CC; reaction energy +80 ± 3 kJ/mol, activation energy 221 ± 3 kJ/mol
2. CCC[C@]1(CC)[SiH2][C@@H]1CBr; reaction energy +43 ± 3 kJ/mol, activation energy 239 ± 3 kJ/mol
3. CC/C(=C\CBr)C([SiH3])CC; reaction energy 0 ± 3 kJ/mol, activation energy 289 ± 3 kJ/mol
4. C.C=C/C(CC)=C(\[SiH3])CBr; reaction energy +73 ± 3 kJ/mol, activation energy 336 ± 9 kJ/mol
5. C.C=C/C(CC)=C(/[SiH3])CBr; reaction energy +74 ± 3 kJ/mol, activation energy 344 ± 9 kJ/mol

---

From C=CC1(O)[C@H](C)[C@H]1C
1. C[C@H]1CC=C(O)[C@@H]1C; reaction energy -114 ± 1 kJ/mol, activation energy 187 ± 8 kJ/mol
2. C=C=C(O)C(C)CC; reaction energy +19 ± 1 kJ/mol, activation energy 234 ± 2 kJ/mol
3. C[C@@H]1OC12[C@H](C)[C@H]2C; reaction energy +69 ± 1 kJ/mol, activation energy 306 ± 2 kJ/mol
4. C=CC(=O)C(C)CC; reaction energy -85 ± 1 kJ/mol, activation energy 307 ± 2 kJ/mol
5. C=CC1=C(C)C1C.O; reaction energy +126 ± 1 kJ/mol, activation energy 345 ± 2 kJ/mol

---

From CO/C=C/[SiH3].[O-]C1=CC[NH+]=C1
1. CO/C=C/[SiH2]OC1=CCNC1; reaction energy -260 ± 3 kJ/mol, activation energy 11 ± 3 kJ/mol
2. CO/C=C/[SiH2][NH+]1C=C([O-])CC1; reaction energy -113 ± 3 kJ/mol, activation energy 73 ± 9 kJ/mol

---

From CC1(C)CC(F)=N1
1. C=C(C)C.N#CF; reaction energy +117 ± 2 kJ/mol, activation energy 288 ± 2 kJ/mol
2. C=C(C)CC(=N)F; reaction energy -33 ± 2 kJ/mol, activation energy 335 ± 2 kJ/mol
3. CC1(C)[C@H]2[C@@H](F)N21; reaction energy +129 ± 2 kJ/mol, activation energy 361 ± 9 kJ/mol
4. CC1(C)N=C1CF; reaction energy +102 ± 2 kJ/mol, activation energy 418 ± 2 kJ/mol

---

From C/C(C=O)=C(/C)N(C)P
1. C/C(C(C)C=O)=[N+](\C)[PH-]; reaction energy +68 ± 3 kJ/mol, activation energy 144 ± 3 kJ/mol
2. C/C(=C\[O-])C(C)[N+](C)=P; reaction energy +119 ± 9 kJ/mol, activation energy 224 ± 9 kJ/mol

---

From CN[C@H](CN)[C@H](C)O
1. CC=O.CNCCN; reaction energy +76 ± 2 kJ/mol, activation energy 384 ± 2 kJ/mol
2. C.CNC(C=O)CN; reaction energy +60 ± 2 kJ/mol, activation energy 397 ± 2 kJ/mol
3. C/N=C\CN.CCO; reaction energy +113 ± 2 kJ/mol, activation energy 467 ± 2 kJ/mol